[R]C=CCS: calculated barriers for 30 substituents R (gas phase, electronic energies; closed-shell steps only; lowest routes found; machine-learned potential)

R = 2-hydroxyethyl: OCC/C=C/CS → OCCCC1CS1

| R | barrier (kcal/mol) | reaction energy (kcal/mol) |
|---|---|---|
| H | 54.9 ± 0.3 | -5.1 ± 0.3 |
| methoxycarbonyl | 55.0 ± 0.6 | -1.8 ± 0.6 |
| dimethylamino | 61.5 ± 0.5 | 1.9 ± 0.5 |
| cyclopropyl | 56.7 ± 0.5 | -3.3 ± 0.5 |
| aminomethyl | 56.2 ± 0.4 | -3.4 ± 0.4 |
| silyl | 54.8 ± 0.3 | -2.6 ± 0.4 |
| formyl | 56.1 ± 0.4 | 0.6 ± 0.4 |
| chloromethyl | 56.1 ± 0.4 | -4.4 ± 0.4 |
| methoxymethyl | 56.5 ± 0.5 | -4.1 ± 0.5 |
| dimethylphosphino | 55.1 ± 0.5 | -2.6 ± 0.5 |
| trifluoromethyl | 56.2 ± 0.6 | -5.7 ± 0.6 |
| trimethylsilyl | 54.5 ± 0.6 | -2.7 ± 0.6 |
| chloro | 58.3 ± 0.4 | -4.8 ± 0.3 |
| difluoromethyl | 56.7 ± 0.5 | -4.5 ± 0.5 |
| methylthio | 57.1 ± 0.4 | -3.2 ± 0.4 |
| 2-thienyl | 57.4 ± 0.6 | 0.1 ± 0.6 |
| dihydroxyboryl | 53.0 ± 0.5 | -3.5 ± 0.5 |
| acetyl | 53.0 ± 0.5 | -2.1 ± 0.5 |
| trifluoromethoxy | 59.8 ± 0.6 | -4.2 ± 0.6 |
| tert-butyl | 55.8 ± 0.6 | -2.7 ± 0.6 |
| cyanomethyl | 57.1 ± 0.5 | -4.7 ± 0.5 |
| ethyl | 56.1 ± 0.4 | -3.4 ± 0.4 |
| fluoromethyl | 55.8 ± 0.4 | -4.8 ± 0.4 |
| methyl | 56.3 ± 0.3 | -3.2 ± 0.3 |
| methylsulfinyl | 56.0 ± 0.5 | -3.6 ± 0.5 |
| 2-hydroxyethyl | 57.3 ± 0.5 | -2.6 ± 0.5 |
| methoxy | 61.6 ± 0.4 | 0.7 ± 0.4 |
| hydroxymethyl | 55.9 ± 0.4 | -4.2 ± 0.4 |
| carboxymethyl | 57.8 ± 0.6 | -4.8 ± 0.6 |
| isopropyl | 56.0 ± 0.5 | -3.6 ± 0.5 |